Loss of water, calculated (gas phase, no zero-point energy; products apart; closed-shell steps only; ±0.6 kcal/mol)

(reaction energy, barrier; kcal/mol)
C=C1C(C)(C)[C@H](O)C[C@]1(N)O → C=C1C(C)(C)C=CC1(N)O.O: 15.1, 69.6
CC#COC(CC)N(O)CC → CC#CO/C(CC)=N/CC.O: -27.6, 64.9
CC1CC(O)(O)NO1 → CC1CC(O)=NO1.O: 5.8, 58.0
C[C@H](NO)[C@@](C)(O)CO → CC(=N)C(C)(O)CO.O: -28.8, 64.9
CC1(O)CCOCS1 → CC1=CCOCS1.O: 12.8, 70.7
CSC(O)PCCCN → CS/C=P\CCCN.O: 7.4, 55.7
CSC(O)PCCCN → CS/C=P/CCCN.O: 10.5, 57.5
N[C@](O)(CC=S)[C@@H]1CO1 → N/C(CC=S)=C1/CO1.O: 27.1, 64.5
C[C@H](NO)[C@@](C)(O)CO → C/C(CO)=C(/C)NO.O: 16.3, 74.1
CNC(O)(CO)OC → C/N=C(/CO)OC.O: 11.2, 55.6
CN=C=C[Si@H](C)[C@H](Br)[C@H](O)S → CN=C=C[Si@H](C)[C@H](Br)C=S.O: 11.3, 41.5
NC[C@H]1CCN[C@@H]1O → NCC1C=NCC1.O: 8.7, 49.1